Hydrogen transfer between molecules: 6 computed examples (gas phase, no zero-point energy; relative to separate molecules; products in contact; machine-learned potential)

(reaction energy; kcal/mol)
NC/C=C/ON.O=C=C(Br)C1=NOO1>>NO/C=C/C=[NH2+].[O-]/C=C(\Br)C1=NOO1  -16.6 ± 1.0
C=C(CO)N=O.SN1CCSC1>>C=C(CO)N[O-].S=[N+]1CCSC1  3.3 ± 2.2
CC1OCS1.O=C(P)C1=NC1=S>>CC1OC=[S+]1.O=C(P)C1N=C1[S-]  -0.2 ± 0.9
C=C(CO)N=O.SN1CCSC1>>C/C(CO)=N/[O-].S=[N+]1CCSC1  3.8 ± 2.2
CCNP.NCC=C=CO>>CCN[PH-].NC/C=C/C=[OH+]  9.1 ± 2.1
CCNP.NCC=C=CO>>CCN[PH-].NC/C=C\C=[OH+]  9.5 ± 2.1